Computed activation energies (electronic energies, gas phase; closed-shell steps only)

Start: CCNCNOC(C)C(C)=N
→ CC(=N)C(C)O.CCNC=N: barrier 60.7 ± 0.8 kcal/mol
→ C=C(N)C(C)ONCNCC: barrier 69.8 ± 0.8 kcal/mol  ([1,3] hydrogen shift)
→ CC#N.CCNCNOCC: barrier 90.4 ± 0.8 kcal/mol
→ C.CCNCNOC(C)C#N: barrier 109.1 ± 2.2 kcal/mol  (loss of methane)